Lowest calculated barriers found (gas phase, no zero-point energy; products apart; closed-shell steps only)

From C[C@@H](N)[C@H](S)[Si@H](C)N(C)O
1. C=N[Si@@H](C)[C@@H](S)[C@@H](C)N.O; barrier 246 ± 3 kJ/mol   ΔE -103 ± 3 kJ/mol  (loss of water)
2. C/N=[Si](/C)[C@@H](S)[C@@H](C)N.O; barrier 300 ± 3 kJ/mol   ΔE -16 ± 3 kJ/mol  (loss of water)
3. C/N=[Si](\C)[C@@H](S)[C@@H](C)N.O; barrier 300 ± 3 kJ/mol   ΔE -38 ± 3 kJ/mol  (loss of water)
4. CCN.CN(O)[SiH](C)C=S; barrier 302 ± 3 kJ/mol   ΔE +115 ± 3 kJ/mol
5. CC=N.CN(O)[SiH](C)CS; barrier 406 ± 3 kJ/mol   ΔE +75 ± 3 kJ/mol
From CNCC(S)OCN
1. CNCC=S.NCO; barrier 170 ± 2 kJ/mol   ΔE +78 ± 2 kJ/mol
2. CNCC=O.NCS; barrier 228 ± 2 kJ/mol   ΔE +50 ± 2 kJ/mol
3. C=N.CNCC(O)S; barrier 245 ± 2 kJ/mol   ΔE +74 ± 2 kJ/mol
4. CN/C=C/OCN.S; barrier 252 ± 2 kJ/mol   ΔE +85 ± 2 kJ/mol  (loss of hydrogen sulfide)
5. C[NH2+]C[C-](S)OCN; barrier 266 ± 2 kJ/mol   ΔE +241 ± 2 kJ/mol  ([1,3] hydrogen shift)
From C=NNC1CC2=C(CCO2)O1
1. C=N/N=C/CC1=C(O)CCO1; barrier 138 ± 3 kJ/mol   ΔE -42 ± 3 kJ/mol
2. C=NNC1CC(=O)C2(CC2)O1; barrier 198 ± 9 kJ/mol   ΔE -48 ± 3 kJ/mol  ([1,3] shift of a group)
3. C#N.NC1CC2=C(CCO2)O1; barrier 263 ± 3 kJ/mol   ΔE -63 ± 3 kJ/mol  (loss of hydrogen cyanide)
From CC[C@@]1(C)C[C@H]1Br
1. C=CC(C)(Br)CC; barrier 183 ± 2 kJ/mol   ΔE -34 ± 2 kJ/mol
2. C=C(CC)CCBr; barrier 289 ± 2 kJ/mol   ΔE -28 ± 2 kJ/mol
3. CC/C(C)=C(/C)Br; barrier 295 ± 2 kJ/mol   ΔE -39 ± 2 kJ/mol
4. Br.CCC1(C)C=C1; barrier 317 ± 2 kJ/mol   ΔE +191 ± 2 kJ/mol  (loss of hydrogen bromide)